Reactions found by calculation (gas phase, no zero-point energy; products apart; closed-shell steps only; ±0.9 kcal/mol)

CO[Si@H](C)C[C@H](SC)C([CH3:1])=[O:2] → CO[Si@H](C)C[C@H](SC)C(=[CH2:1])[OH:2] ([1,3] hydrogen shift): broken C1-H3; formed O2-H3; activation energy 72.3 kcal/mol, ΔE 11.6 kcal/mol

CO[Si@H](C)C[C@H:1](SC)C(C)=[O:2] → CO[SiH](C)C/[C:1](SC)=C(/C)[OH:2] ([1,3] hydrogen shift): broken C1-H3; formed O2-H3; activation energy 73.5 kcal/mol, ΔE 5.9 kcal/mol

CO[Si@H](C)C[C@H:1]([S:2][CH3:3])[C:4](C)=O → CO[SiH](C)C[CH:1]=[S:2].C[C:4](=O)[CH3:3] (loss of acetone): broken C1-C4, S2-C3; formed C3-C4; activation energy 91.6 kcal/mol, ΔE 19.2 kcal/mol

CO[Si@H](C)C[C@H:1](SC)[C:2](=O)[CH3:3] → CO[SiH](C)C[CH2:1]SC.O=[C:2]=[CH2:3] (loss of ketene): broken C1-C2, C3-H4; formed C1-H4; activation energy 91.9 kcal/mol, ΔE 30.9 kcal/mol

---

C=CCNC(=O)[CH:2]([NH2:1])[O:3]C(F)(F)F → C=CCNC(=O)[CH:2]=[NH:1].FC(F)(F)[OH:3] (fragmentation): broken N1-H4, C2-O3; formed O3-H4; activation energy 26.6 kcal/mol, ΔE 12.5 kcal/mol

NC(OC(F)(F)F)C(=[O:1])[NH:2][CH2:3]C=[CH2:4] → NC(OC(F)(F)F)C([O:1][CH2:4]C=[CH2:3])=[NH:2] ([3,3] sigmatropic shift): broken N2-C3; formed O1-C4; activation energy 56.4 kcal/mol, ΔE 19.8 kcal/mol

C=CCNC([CH:1](N)OC(F)(F)F)=[O:2] → C=CCN/C(=[C:1](\N)OC(F)(F)F)[OH:2] ([1,3] hydrogen shift): broken C1-H3; formed O2-H3; activation energy 68.1 kcal/mol, ΔE 24.5 kcal/mol

NC(OC(F)(F)F)C(=[O:1])[NH:2]C[CH:3]=[CH2:4] → N[C@@H](OC(F)(F)F)C1=[N:2]C[C@@H:3]([CH3:4])[O:1]1 (rearrangement): broken N2-H5; formed O1-C3, C4-H5; activation energy 73.4 kcal/mol, ΔE -1.2 kcal/mol

N[CH:1](OC(F)(F)F)C(NC[CH:3]=[CH2:4])=[O:2] → N/[C:1](OC(F)(F)F)=C1\NC[CH2:3][CH2:4][O:2]1 (rearrangement): broken C1-H5; formed O2-C4, C3-H5; activation energy 79.5 kcal/mol, ΔE 15.9 kcal/mol

NC(OC(F)(F)F)[C:1](NCC=[CH2:3])=[O:2] → N[C@@H](OC(F)(F)F)[C@@:1]1([OH:2])NCC=[CH:3]1 (rearrangement): broken C3-H4; formed C1-C3, O2-H4; activation energy 81.0 kcal/mol, ΔE 4.8 kcal/mol